Computed reactions, easiest found (gas phase, no zero-point energy; relative to separate molecules; products apart, ions in contact; closed-shell steps only)

Reactant: CC[C@@H](O)C[C@H](N)O
Product: CCC(O)CC=O.N
Barrier: 162 ± 2 kJ/mol
Reaction energy: 43 ± 2 kJ/mol

Reactant: CC[C@@H](O)C[C@H](N)O
Product: CCC(O)/C=C/N.O
Barrier: 222 ± 2 kJ/mol
Reaction energy: 67 ± 2 kJ/mol

Reactant: CC[C@@H](O)C[C@H](N)O
Product: CCC(O)CC=N.O
Barrier: 246 ± 2 kJ/mol
Reaction energy: 49 ± 2 kJ/mol

Reactant: CC[C@@H](O)C[C@H](N)O
Product: CC/C=C/C(N)O.O
Barrier: 298 ± 2 kJ/mol
Reaction energy: 69 ± 2 kJ/mol

Reactant: CC[C@@H](O)C[C@H](N)O
Product: C/C=C/CC(N)O.O
Barrier: 306 ± 2 kJ/mol
Reaction energy: 57 ± 2 kJ/mol

Reactant: CC[C@@H](O)C[C@H](N)O
Product: CC.NC(O)CC=O
Barrier: 387 ± 2 kJ/mol
Reaction energy: 57 ± 2 kJ/mol

Reactant: O=c1occoc1=O
Product: O=C1O[C]COC1=O
Barrier: 289 ± 1 kJ/mol
Reaction energy: 231 ± 1 kJ/mol

Reactant: CC1(O)N=NC=C1S
Product: CC1(S)C=NN=C1O
Barrier: 157 ± 2 kJ/mol
Reaction energy: -36 ± 2 kJ/mol

Reactant: CC1(O)N=NC=C1S
Product: CC1=NN=CC1=S.O
Barrier: 166 ± 3 kJ/mol
Reaction energy: 38 ± 2 kJ/mol

Reactant: CC1(O)N=NC=C1S
Product: Cn1ncc(S)c1O
Barrier: 177 ± 2 kJ/mol
Reaction energy: -99 ± 2 kJ/mol

Reactant: CC1(O)N=NC=C1S
Product: CC1=NN=CC1(O)S
Barrier: 193 ± 2 kJ/mol
Reaction energy: 2 ± 2 kJ/mol

Reactant: CC1(O)N=NC=C1S
Product: CC1(O)N=NCC1=S
Barrier: 268 ± 2 kJ/mol
Reaction energy: 9 ± 2 kJ/mol

Reactant: C=C(C(C)=O)/C(N)=C/C
Product: C=C1C(=N)[C@@H](C)[C@@]1(C)O
Barrier: 231 ± 3 kJ/mol
Reaction energy: 64 ± 3 kJ/mol

Reactant: C=C(C(C)=O)/C(N)=C/C
Product: CC(=O)[C@@]1(C)C(=N)[C@@H]1C
Barrier: 274 ± 9 kJ/mol
Reaction energy: 75 ± 3 kJ/mol

Reactant: C/C=C/CCC(=N)CN
Product: CCC1CC/C(=C/N)N1
Barrier: 210 ± 3 kJ/mol
Reaction energy: -44 ± 3 kJ/mol

Reactant: C/C=C/CCC(=N)CN
Product: CCC1CCC(CN)=N1
Barrier: 333 ± 3 kJ/mol
Reaction energy: -68 ± 3 kJ/mol

Reactant: C/C=C/CCC(=N)CN
Product: CC1CCCC(CN)=N1
Barrier: 379 ± 3 kJ/mol
Reaction energy: -68 ± 3 kJ/mol

Reactant: C/C=C/CCC(=N)CN
Product: C/C=C/CC.N#CCN
Barrier: 421 ± 3 kJ/mol
Reaction energy: 34 ± 3 kJ/mol

Reactant: CC/N=C(/C)CBr
Product: Br.C=C(C)/N=C/C
Barrier: 200 ± 2 kJ/mol
Reaction energy: 64 ± 2 kJ/mol

Reactant: CC/N=C(/C)CBr
Product: C=C(CBr)NCC
Barrier: 272 ± 2 kJ/mol
Reaction energy: 2 ± 2 kJ/mol

Reactant: C=CN1C[C@@H](N)C=C[C@@H]1CC
Product: C/C=[N+]1/CC(N)C=C[C-]1CC
Barrier: 194 ± 3 kJ/mol
Reaction energy: 86 ± 3 kJ/mol

Reactant: C=CN1C[C@@H](N)C=C[C@@H]1CC
Product: CC[C@H]1[C@@H]2C[C@H]3[C@@H]2[C@H](N)CN13
Barrier: 291 ± 9 kJ/mol
Reaction energy: 35 ± 3 kJ/mol

Reactant: C=C(CC)C(O)(F)Br
Product: Br.C=C(CC)C(=O)F
Barrier: 111 ± 3 kJ/mol
Reaction energy: -10 ± 3 kJ/mol

Reactant: C=C(CC)C(O)(F)Br
Product: CC/C(CBr)=C(/O)F
Barrier: 156 ± 2 kJ/mol
Reaction energy: 5 ± 2 kJ/mol

Reactant: C=C(CC)C(O)(F)Br
Product: C=C(CC)C(=O)Br.F
Barrier: 178 ± 2 kJ/mol
Reaction energy: -1 ± 2 kJ/mol

Reactant: C=C(CC)C(O)(F)Br
Product: CCC(C)(Br)C(=O)F
Barrier: 226 ± 3 kJ/mol
Reaction energy: -82 ± 2 kJ/mol

Reactant: BN[C@@]1(/C=C/C)C[C@@]1(C)Cl
Product: B/[NH+]=C(\C=C\C)C(=C)C.[Cl-]
Barrier: 143 ± 3 kJ/mol
Reaction energy: 70 ± 3 kJ/mol

Reactant: BN[C@@]1(/C=C/C)C[C@@]1(C)Cl
Product: BN/C(=C/CC)CC(=C)Cl
Barrier: 155 ± 3 kJ/mol
Reaction energy: -35 ± 3 kJ/mol

Reactant: BN[C@@]1(/C=C/C)C[C@@]1(C)Cl
Product: B/N=C(\C=C\C)C(C)(C)Cl
Barrier: 248 ± 9 kJ/mol
Reaction energy: -44 ± 3 kJ/mol

Reactant: BN[C@@]1(/C=C/C)C[C@@]1(C)Cl
Product: BNC1(/C=C/C)CC1=C.Cl
Barrier: 260 ± 3 kJ/mol
Reaction energy: 125 ± 3 kJ/mol

Reactant: BN[C@@]1(/C=C/C)C[C@@]1(C)Cl
Product: BNC1(/C=C/C)C=C1C.Cl
Barrier: 298 ± 3 kJ/mol
Reaction energy: 153 ± 3 kJ/mol

Reactant: BN[C@@]1(/C=C/C)C[C@@]1(C)Cl
Product: BN1[C@@H](CC)[C@@]12C[C@@]2(C)Cl
Barrier: 355 ± 3 kJ/mol
Reaction energy: 100 ± 3 kJ/mol

Reactant: C/N=C(\C)CONC
Product: C/N=C(\C)C=O.CN
Barrier: 233 ± 2 kJ/mol
Reaction energy: -121 ± 2 kJ/mol

Reactant: C/N=C(\C)CONC
Product: C/N=C(\C)CO.C=N
Barrier: 244 ± 2 kJ/mol
Reaction energy: -93 ± 2 kJ/mol

Reactant: C/N=C(\C)CONC
Product: CNO/C=C(\C)NC
Barrier: 267 ± 2 kJ/mol
Reaction energy: 10 ± 2 kJ/mol

Reactant: [SiH3]C12SON1CC2=C=S
Product: [O-][N+]1=C(S[SiH3])C(=C=S)C1
Barrier: 67 ± 9 kJ/mol
Reaction energy: -199 ± 3 kJ/mol

Reactant: [SiH3]C12SON1CC2=C=S
Product: O=S1N2CC(=C=S)C21[SiH3]
Barrier: 78 ± 9 kJ/mol
Reaction energy: -159 ± 3 kJ/mol

Reactant: [SiH3]C12SON1CC2=C=S
Product: C=[N+](O[S-])C([SiH3])=C=C=S
Barrier: 172 ± 3 kJ/mol
Reaction energy: 57 ± 3 kJ/mol

Reactant: C=CC(=C)F.C[C@@H]1O[C@]1(F)Cl
Product: C/C=C(/F)C[C@@]1(C)O[C@]1(F)Cl
Barrier: 241 ± 3 kJ/mol
Reaction energy: -108 ± 3 kJ/mol

Reactant: C=CC(=C)F.C[C@@H]1O[C@]1(F)Cl
Product: C[C@@H]1OCC(F)=CC[C@]1(F)Cl
Barrier: 297 ± 9 kJ/mol
Reaction energy: -167 ± 3 kJ/mol